[R]C#C with methylborane (addition): calculated barriers for 5 substituents R (gas phase, electronic energies; relative to separate molecules; lowest routes found; ±0.5 kcal/mol)

R = dimethylphosphino: BC.C#CP(C)C → CB/C=C/P(C)C

| R | barrier relative to R = H (kcal/mol) | reaction energy (kcal/mol) |
|---|---|---|
| H | 0 | -52 |
| cyanomethyl | -1 | -55 |
| phenyl | -2 | -53 |
| chloro | 0 | -62 |
| dimethylphosphino | -2 | -48 |
(R = H: 0 kcal/mol)